Computed reactions, easiest found (gas phase, no zero-point energy; products apart; closed-shell steps only; from a machine-learned potential)

From CN1C=C(Cl)CCCC1
* C=CCCC(Cl)/C=N/C, ΔE 9 ± 1 kcal/mol, barrier 61 ± 1 kcal/mol
* CN1C=C=CCCC1.Cl, ΔE 42 ± 1 kcal/mol, barrier 78 ± 1 kcal/mol

---

From CO/C(C)=C1/CC1(C)C
* C=C(OC)C(C)=C(C)C, ΔE -14 ± 1 kcal/mol, barrier 60 ± 2 kcal/mol
* CC(=O)C1(C)CC1(C)C, ΔE -31 ± 1 kcal/mol, barrier 70 ± 1 kcal/mol
* C=C=C1CC1(C)C.CO, ΔE 34 ± 1 kcal/mol, barrier 83 ± 1 kcal/mol